Calculated barriers (electronic energies, gas phase; machine-learned potential)

reaction, barrier (kcal/mol)
C#CC(O)CC(=O)CCC=C >> C#CC=O.C=CCCC(=C)O  41.4 ± 0.4
C#CC(O)CC(=O)CCC=C >> C=CCCC(=C)OC=C=CO  50.6 ± 0.4
C#CC(O)CC(=O)CCC=C >> C#CC(O)CC1=CCCCO1  69.9 ± 0.4
C#CC(O)CC(=O)CCC=C >> C#C.C=CCCC(=O)CC=O  79.8 ± 0.4
C#CC(O)CC(=O)CCC=C >> C#CC=O.C=CCCC(C)=O  100.2 ± 0.4
CC1(ON)C=C(Cl)S1 >> C/C(=C\C(=S)Cl)ON  13.8 ± 0.6
CC1(ON)C=C(Cl)S1 >> C/C(=C/C(=S)Cl)ON  14.3 ± 0.6
CC1(ON)C=C(Cl)S1 >> CC1=CC(Cl)S1.N=O  51.0 ± 0.6
C#C/C(=N\N)C1(S)OC1=S >> C#C/C(=N\N)C1(S)SC1=O  1.2 ± 0.7
C#C/C(=N\N)C1(S)OC1=S >> C#C/C(=N\N)C(=O)C(=S)S  35.6 ± 0.8
C#C/C(=N\N)C1(S)OC1=S >> C=C=C(N=N)C1(S)OC1=S  40.2 ± 0.7
O=CCC1(Cl)CC1(Cl)Cl >> C=C(Cl)C(Cl)(Cl)CC=O  50.3 ± 2.1
O=CCC1(Cl)CC1(Cl)Cl >> O/C=C/C1(Cl)CC1(Cl)Cl  67.2 ± 0.6
O=CCC1(Cl)CC1(Cl)Cl >> Cl.O=C/C=C1\CC1(Cl)Cl  68.3 ± 0.6
O=CCC1(Cl)CC1(Cl)Cl >> Cl.O=C/C=C1/CC1(Cl)Cl  69.5 ± 0.6
O=CCC1(Cl)CC1(Cl)Cl >> C=CO.ClC1=CC1(Cl)Cl  71.4 ± 0.6
O=CCC1(Cl)CC1(Cl)Cl >> Cl.O=CCC1=CC1(Cl)Cl  74.2 ± 0.7